Computed reactant, transition state and product (gas phase, electronic energies; machine-learned potential, ±0.6 kcal/mol)

OCCCC=C=CCF → FC/C=C\C1CCCO1

20
reactant, positions in Å
C -0.925 2.511 -0.253
C -0.268 1.414 0.034
C 0.409 0.330 0.310
C 0.597 -0.795 -0.674
C -0.254 3.718 -0.821
F -0.766 3.997 -2.085
C -0.109 -2.095 -0.280
C 0.488 -2.816 0.914
O 0.383 -2.095 2.134
H -1.991 2.571 -0.073
H 0.840 0.216 1.296
H 0.229 -0.471 -1.646
H 1.666 -0.997 -0.784
H 0.817 3.554 -0.920
H -0.438 4.599 -0.207
H -1.168 -1.896 -0.094
H -0.067 -2.782 -1.129
H 1.556 -2.968 0.763
H 0.026 -3.802 1.014
H -0.547 -1.937 2.307

20
transition state, 52.5 kcal/mol above the reactant
C -1.238 1.811 0.392
C -0.693 0.682 0.848
C 0.629 0.166 0.575
C 0.922 -0.492 -0.758
C -0.542 2.831 -0.448
F -1.189 2.985 -1.680
C 0.129 -1.798 -0.765
C 0.374 -2.379 0.617
O 0.407 -1.258 1.529
H -2.263 2.058 0.651
H 1.480 0.588 1.102
H 0.606 0.173 -1.560
H 1.988 -0.694 -0.861
H 0.488 2.542 -0.660
H -0.548 3.816 0.023
H -0.928 -1.584 -0.903
H 0.455 -2.481 -1.548
H 1.347 -2.863 0.688
H -0.395 -3.070 0.949
H -0.554 -0.776 1.615

20
product, -19.5 kcal/mol relative to the reactant
C -1.154 1.837 0.469
C -0.814 0.611 0.870
C 0.517 -0.062 0.638
C 0.718 -0.498 -0.817
C -0.242 2.760 -0.266
F -0.631 2.848 -1.605
C 0.069 -1.878 -0.810
C 0.518 -2.403 0.545
O 0.576 -1.265 1.408
H -2.151 2.204 0.671
H 1.330 0.580 0.978
H 0.272 0.196 -1.525
H 1.785 -0.586 -1.029
H 0.790 2.413 -0.253
H -0.286 3.769 0.140
H -1.016 -1.782 -0.842
H 0.388 -2.511 -1.633
H 1.511 -2.856 0.479
H -0.167 -3.127 0.981
H -1.535 0.008 1.408

Bond lengths, start to saddle to product (Å; atoms in order): O9–H20 0.96, 1.08, 2.47; C2–H20 4.06, 1.65, 1.08; C3–O9 3.04, 1.73, 1.43